Isomers, calculated energies in kJ/mol (gas phase, electronic energies; best shapes found; machine-learned potential, ±2 kJ/mol)

isomer,energy
C=N/N=C(/F)C#N,0
N#CC1(F)CN=N1,58
[CH]N/N=C(/F)C#N,180